Easiest calculated reactions found for CSC1CN1, by partner (electronic energies, gas phase; relative to separate molecules; products apart, ions in contact; closed-shell steps only; from a machine-learned potential, ±0.4 kcal/mol)

- acetic acid → CSC1CN1C(C)(O)O (barrier 39.1 kcal/mol, reaction energy +1.4 kcal/mol)
- hydrogen bromide → C/[NH+]=C/SC.[Br-] (barrier 29.3 kcal/mol, reaction energy -18.5 kcal/mol)
- phosphaethene → CPN1CC1SC (barrier 28.8 kcal/mol, reaction energy -31.2 kcal/mol)
- silane → CSC1CN1[SiH3].[H][H] (barrier 45.7 kcal/mol, reaction energy -4.0 kcal/mol)
- water → CO.SC1CN1 (barrier 78.9 kcal/mol, reaction energy +15.7 kcal/mol)